Calculated reaction energies (gas phase, no zero-point energy; reactants and products apart; closed-shell steps only; ±3 kJ/mol)

{
  "reactant": "FC1(P)C=CC1.SC/N=N/S",
  "reactions_kj_mol": [
    {
      "product": "F[C@]1(P)C[C@H](N(S)/N=C/S)C1",
      "reaction_energy": -113,
      "type": "addition"
    }
  ]
}
{
  "reactant": "C=NC1CC2=C(S)CN21",
  "reactions_kj_mol": [
    {
      "product": "C=NC1CC(C(=C)S)=N1",
      "reaction_energy": -180,
      "type": "ring opening"
    },
    {
      "product": "SC12CN=CCC1=NC2",
      "reaction_energy": -218,
      "type": "[3,3] sigmatropic shift"
    },
    {
      "product": "C=N[C@@H]1C[C@@H]2C(=S)CN21",
      "reaction_energy": -91,
      "type": "[1,3] hydrogen shift"
    }
  ]
}
{
  "reactant": "COC1=C(Br)CN1",
  "reactions_kj_mol": [
    {
      "product": "C=C(Br)C(=N)OC",
      "reaction_energy": -114,
      "type": "ring opening"
    },
    {
      "product": "COC1=[NH+][CH-]C1Br",
      "reaction_energy": 163,
      "type": "[1,2] hydrogen shift"
    },
    {
      "product": "COC1=NCC1Br",
      "reaction_energy": -68
    },
    {
      "product": "COC1=C(Br)C=N1.[H][H]",
      "reaction_energy": 252,
      "type": "loss of hydrogen"
    }
  ]
}
{
  "reactant": "C=C(CO)C(C)(O)CN",
  "reactions_kj_mol": [
    {
      "product": "C=C(CO)/C(C)=C/N.O",
      "reaction_energy": 35,
      "type": "loss of water"
    },
    {
      "product": "C=C(CN)C(=C)CO.O",
      "reaction_energy": 70,
      "type": "loss of water"
    },
    {
      "product": "C=CCO.CC(=O)CN",
      "reaction_energy": 61
    },
    {
      "product": "C.C=C(CO)C(=O)CN",
      "reaction_energy": 36,
      "type": "loss of methane"
    }
  ]
}
{
  "reactant": "Cl[C@@H]1ONC[C@@H]2S[C@H]12",
  "reactions_kj_mol": [
    {
      "product": "SC1=CC(Cl)ONC1",
      "reaction_energy": -15
    },
    {
      "product": "SC1=CCNOC1Cl",
      "reaction_energy": -8
    },
    {
      "product": "S[C@H]1C=CNO[C@H]1Cl",
      "reaction_energy": -3
    },
    {
      "product": "N[C@H]1O[C@@H](Cl)[C@H]2S[C@H]21",
      "reaction_energy": -169
    }
  ]
}
{
  "reactant": "N=C(S)N1CCCC1CCN",
  "reactions_kj_mol": [
    {
      "product": "NCCC1CCCN1C(N)=S",
      "reaction_energy": -61,
      "type": "[1,3] hydrogen shift"
    }
  ]
}